Easiest reactions found, calculated (gas phase, no zero-point energy; products apart; closed-shell steps only; ±1.5 kJ/mol)

**CCC(=N)N**
→ CC=C(N)N: barrier 271 kJ/mol   ΔE 37 kJ/mol
→ CCC#N.N: barrier 273 kJ/mol   ΔE 33 kJ/mol
→ NC1(N)CC1: barrier 301 kJ/mol   ΔE 95 kJ/mol
→ C/C=C(/[NH-])[NH3+]: barrier 332 kJ/mol   ΔE 231 kJ/mol
→ CC.N=C=N: barrier 405 kJ/mol   ΔE 90 kJ/mol
→ CC.N#CN: barrier 442 kJ/mol   ΔE 75 kJ/mol